Calculated reaction path (gas phase, electronic energies; ±0.03 eV)

CC[S+]1[BH-]2CC(O)C21 → C=CC(BO)SCC

Reactant (Å):
C -2.3 1.0 1.8
C -1.7 1.1 0.5
S 0.1 0.9 0.6
C 0.4 0.2 -1.1
B 0.2 -1.0 -0.1
C 1.8 -1.3 -0.1
C 1.9 -0.1 -1.1
O 2.3 -0.5 -2.4
H -3.4 1.1 1.7
H -2.1 0.0 2.3
H -2.0 1.8 2.5
H -2.0 0.3 -0.2
H -1.9 2.1 -0.0
H -0.1 0.7 -1.9
H -0.7 -1.6 0.3
H 2.4 -1.2 0.8
H 2.1 -2.2 -0.6
H 2.6 0.7 -0.7
H 3.1 -0.9 -2.4

Transition state (Å), 0.99 eV above it:
C -2.1 1.2 2.2
C -1.6 0.9 0.8
S 0.2 1.2 0.8
C 0.6 0.6 -0.8
B 0.5 -1.1 -1.1
C 1.8 -1.3 -0.2
C 2.0 -0.0 -1.0
O 1.2 -0.9 -2.4
H -3.2 1.1 2.2
H -1.7 0.6 2.9
H -1.9 2.3 2.4
H -1.7 -0.1 0.5
H -2.0 1.5 0.0
H 0.4 1.3 -1.6
H -0.5 -1.7 -1.1
H 1.7 -1.1 0.9
H 2.6 -2.0 -0.4
H 2.8 0.4 -1.5
H 1.8 -1.7 -2.6

Product (Å), at -1.84 eV:
C -2.4 1.3 1.4
C -1.4 1.1 0.3
S 0.0 0.1 0.9
C 0.9 -0.1 -0.7
B 0.2 -1.4 -1.1
C 3.1 -0.3 0.6
C 2.4 -0.2 -0.5
O -0.9 -1.3 -1.9
H -3.2 1.9 1.1
H -2.7 0.4 1.8
H -1.9 1.8 2.2
H -1.9 0.5 -0.5
H -1.0 2.0 -0.1
H 0.7 0.8 -1.3
H 0.5 -2.5 -0.7
H 2.6 -0.2 1.6
H 4.1 -0.4 0.6
H 3.0 -0.3 -1.4
H -1.3 -2.1 -2.1

Bond lengths, start to saddle to product (Å; atoms in order): S3-B5 2.06, 2.95, 2.52; B5-C6 1.61, 1.67, 3.55; C7-O8 1.42, 1.85, 3.76; B5-O8 3.16, 1.57, 1.36


CC/C(=C/N(C)C=O)CP → C=O.CCC(=C/P)/C=N/C (loss of formaldehyde)

Reactant (Å):
C -1.5 -2.2 1.4
C -1.8 -1.0 0.5
C -0.5 -0.2 0.2
C -0.2 -0.1 -1.1
N 0.9 0.7 -1.6
C 1.8 -0.0 -2.5
C 1.1 2.0 -1.3
O 2.0 2.7 -1.7
C 0.3 0.3 1.3
P -0.6 1.6 2.3
H -0.8 -2.9 0.8
H -1.1 -2.0 2.3
H -2.4 -2.8 1.5
H -2.3 -1.3 -0.4
H -2.5 -0.3 1.1
H -0.8 -0.5 -1.9
H 2.4 -0.7 -2.0
H 2.5 0.7 -2.9
H 1.3 -0.5 -3.3
H 0.3 2.4 -0.7
H 0.5 -0.5 2.0
H 1.2 0.7 1.0
H 0.4 2.0 3.1
H -0.5 2.7 1.4

Transition state (Å), 2.86 eV above it:
C -0.4 -2.6 1.3
C -1.4 -1.7 0.7
C -0.9 -0.3 0.4
C -0.5 0.0 -0.9
N 0.4 0.8 -1.3
C 0.8 0.9 -2.7
C 1.5 1.4 -0.3
O 2.7 1.1 -0.7
C -0.4 0.5 1.4
P -0.9 2.3 1.6
H 0.5 -2.8 0.6
H 0.0 -2.2 2.2
H -0.8 -3.6 1.5
H -1.8 -2.1 -0.2
H -2.3 -1.6 1.4
H -1.0 -0.6 -1.7
H 1.6 0.1 -2.8
H 1.3 1.9 -2.9
H -0.0 0.7 -3.3
H 1.2 2.4 -0.1
H -0.3 0.1 2.4
H 1.1 0.8 0.7
H 0.3 2.9 1.9
H -1.0 2.6 0.2

Product (Å), at +1.43 eV:
C 0.2 -2.6 0.8
C -1.2 -1.8 0.9
C -1.0 -0.3 0.6
C -0.7 -0.0 -0.8
N -0.2 1.1 -1.2
C -0.0 1.3 -2.6
C 2.4 0.9 -0.2
O 3.0 0.2 -1.0
C -1.1 0.6 1.5
P -1.0 2.4 1.2
H 0.6 -2.5 -0.2
H 0.9 -2.2 1.5
H 0.0 -3.6 1.0
H -1.9 -2.2 0.2
H -1.5 -1.9 1.9
H -1.0 -0.8 -1.6
H 1.0 1.4 -2.8
H -0.5 2.2 -2.9
H -0.4 0.5 -3.2
H 2.4 2.0 -0.2
H -1.3 0.3 2.5
H 1.9 0.4 0.7
H -1.1 2.8 2.5
H 0.4 2.6 1.1

Changing bonds at start, saddle and product (Å; atoms numbered as listed): N5-C7 1.36, 1.55, 2.84; C9-H22 1.09, 1.77, 3.14; C7-H22 2.60, 1.19, 1.10